Calculated reactions, lowest barriers found (gas phase, electronic energies; products apart, ions in contact; closed-shell steps only; machine-learned potential)

product, barrier, reaction energy (kcal/mol)

Start: CS[C@H](C)[C@@H]1CNOCCN1
C=CN[C@@H](CNO)[C@@H](C)SC	86 ± 1	+5 ± 1
CNOCC/N=C/C(C)SC	105 ± 1	+11 ± 1

Start: CSN[C@H]([C@H](P)Cl)N(C)C
CNC.CSN/C=C(/P)Cl	52 ± 1	+16 ± 1
CSNC(C=P)[NH+](C)C.[Cl-]	55 ± 1	+3 ± 1
CSNC(C=P)N(C)C.Cl	55 ± 1	+16 ± 1
CN(C)/C=C(\P)Cl.CSN	72 ± 1	+17 ± 1

Start: N#CCCCCN
C=CCCC#N.N	67 ± 1	+15 ± 1
C=C=N.C=CCN	72 ± 1	+51 ± 1
NCC1CC[C]N1	90 ± 1	+38 ± 1
[C]1CCCCNN1	92 ± 1	+62 ± 1
N=C=CCCCN	94 ± 1	+28 ± 1
N=C1CCCC1N	95 ± 1	-1 ± 1
C#N.NC1CCC1	97 ± 2	+33 ± 1
CCCCNC#N	102 ± 1	+7 ± 1
N=C1CC1CCN	116 ± 1	+39 ± 1
CC(N)CCC#N	117 ± 1	-2 ± 1